Calculated reactions, lowest barriers found (gas phase, electronic energies; relative to separate molecules; closed-shell steps only; ±4 kJ/mol)

reactant: c1cncc(-c2cccs2)c1
product: C1=CC2(SC1)C1=C2C=NC=C1
barrier: 469 kJ/mol
reaction energy: 301 kJ/mol

* * *

reactant: CC/C=C(C=O)/C=N/C
product: C\C=C/C(/C=N/C)=C\O
barrier: 133 kJ/mol
reaction energy: 13 kJ/mol

reactant: CC/C=C(C=O)/C=N/C
product: CN/C=C(/C=O)C1CC1
barrier: 212 kJ/mol
reaction energy: 22 kJ/mol

reactant: CC/C=C(C=O)/C=N/C
product: C/N=C/C1=COC(C)C1
barrier: 233 kJ/mol
reaction energy: -24 kJ/mol

reactant: CC/C=C(C=O)/C=N/C
product: C=CC(/C=N/C)=C\OC
barrier: 307 kJ/mol
reaction energy: 74 kJ/mol

* * *

reactant: FC(F)(F)C1=CCC1.Oc1ccccc1
product: OC1=C[C@H]2C=C[C@@H]1[C@H]1CC[C@@]21C(F)(F)F
barrier: 133 kJ/mol
reaction energy: -30 kJ/mol

reactant: FC(F)(F)C1=CCC1.Oc1ccccc1
product: O=C1C=CC=C[C@H]1[C@@H]1CC[C@H]1C(F)(F)F
barrier: 135 kJ/mol
reaction energy: -53 kJ/mol

reactant: FC(F)(F)C1=CCC1.Oc1ccccc1
product: O=C1C=CC=CC1C1(C(F)(F)F)CCC1
barrier: 156 kJ/mol
reaction energy: -40 kJ/mol

reactant: FC(F)(F)C1=CCC1.Oc1ccccc1
product: FC(F)(F)C1(Oc2ccccc2)CCC1
barrier: 214 kJ/mol
reaction energy: -79 kJ/mol

reactant: FC(F)(F)C1=CCC1.Oc1ccccc1
product: OC1=CC=CC[C@H]1[C@]1(C(F)(F)F)C=CC1
barrier: 220 kJ/mol
reaction energy: 38 kJ/mol

* * *

reactant: C#Cc1ncccc1NC(C)=O
product: C#Cc1ncccc1/N=C(\C)O
barrier: 199 kJ/mol
reaction energy: 49 kJ/mol

reactant: C#Cc1ncccc1NC(C)=O
product: C=C=C1N=CC=C/C1=N\C(C)=O
barrier: 244 kJ/mol
reaction energy: 130 kJ/mol

reactant: C#Cc1ncccc1NC(C)=O
product: CC(=O)C=C=C1N=CC=CC1=N
barrier: 316 kJ/mol
reaction energy: 128 kJ/mol